Lowest calculated barriers found (electronic energies, gas phase; products apart, ions in contact)

Reactions of CC(N)C(N)=C=CN
1. CC(N)C([NH3+])=C=C[NH-]; barrier 44 ± 1 kcal/mol; ΔE = 37 ± 1 kcal/mol
2. CC(N)/C(N)=C/C=N; barrier 48 ± 1 kcal/mol; ΔE = -26 ± 1 kcal/mol
3. C=CC(N)=C=CN.N; barrier 74 ± 1 kcal/mol; ΔE = 16 ± 1 kcal/mol
4. CC1NC(CN)=C1N; barrier 92 ± 1 kcal/mol; ΔE = 3 ± 1 kcal/mol
5. CC=N.NC=C=CN; barrier 99 ± 1 kcal/mol; ΔE = 23 ± 1 kcal/mol
Reactions of CC[C@H](Cl)N(C)[C@H](C)N
1. CC/C=N/C.CC=[NH2+].[Cl-]; barrier 23 ± 1 kcal/mol; ΔE = 18 ± 1 kcal/mol
2. C=CN(C)C(Cl)CC.N; barrier 77 ± 1 kcal/mol; ΔE = 15 ± 1 kcal/mol
3. C.CCC(Cl)N(C)C=N; barrier 88 ± 2 kcal/mol; ΔE = 9 ± 1 kcal/mol
4. CC[C-](Cl)[NH+](C)C(C)N; barrier 88 ± 1 kcal/mol; ΔE = 57 ± 1 kcal/mol
Reactions of C=C=C=CC(C)(N)CC
1. C#CC=C.CCC(C)=N; barrier 48 ± 1 kcal/mol; ΔE = 11 ± 1 kcal/mol
2. C#CC=C.C/C=C(\C)N; barrier 56 ± 1 kcal/mol; ΔE = 15 ± 1 kcal/mol
3. C=C.C=C=C/C=C(\C)N; barrier 57 ± 1 kcal/mol; ΔE = 13 ± 1 kcal/mol
4. C=C=C1C[C@](C)(N)[C@H]1C; barrier 71 ± 2 kcal/mol; ΔE = -5 ± 1 kcal/mol
Reactions of ON1C2=CCC1=NC2
1. O/N=C1/CN=C2CC21; barrier 9 ± 1 kcal/mol; ΔE = -64 ± 1 kcal/mol
2. O/N=C1\CC=C2CN21; barrier 16 ± 1 kcal/mol; ΔE = -65 ± 1 kcal/mol
3. ON1[C@]23C=N[C@]12CC3; barrier 45 ± 1 kcal/mol; ΔE = -27 ± 1 kcal/mol